Calculated barriers (electronic energies, gas phase; ±3 kJ/mol)

reactant: CC(=O)N=C=C(C)CF
product: CC1=C(/N=C(/C)O)C1F
barrier: 197 kJ/mol

reactant: CC(=O)N=C=C(C)CF
product: C=C=O.CC(C#N)CF
barrier: 203 kJ/mol

reactant: CC(=O)N=C=C(C)CF
product: C/C(O)=N/C1=C(CF)C1
barrier: 212 kJ/mol

reactant: CC(=O)N=C=C(C)CF
product: C=C(CF)C1=NC1(C)O
barrier: 275 kJ/mol

reactant: CC(=O)N=C=C(C)CF
product: C=C(O)N=C=C(C)CF
barrier: 300 kJ/mol

reactant: CC(=O)N=C=C(C)CF
product: C=C(/C=N\C(C)=O)CF
barrier: 304 kJ/mol